Loss of chloride, calculated (electronic energies, gas phase; relative to separate molecules; products in contact; closed-shell steps only; ±2 kJ/mol)

(barrier, reaction energy; kJ/mol)
- N/C=C\CCl.[CH2-][S+](C)C → C=CC=N.C[S+](C)C.[Cl-]: 31, -97
- NN.O/C=C/CCl → C=CC=O.N[NH3+].[Cl-]: 34, -56
- C=CN(C)C.CO/C=C/CCl → C=CC=O.CCC=[N+](C)C.[Cl-]: 294, -70
- ClC1COCNN1 → N=CCOC=[NH2+].[Cl-]: 330, -36